Calculated relative energies of isomers, kJ/mol (electronic energies, gas phase; best shapes found; from a machine-learned potential)

N[C@H]1C[C@@](F)(N=O)NS1  0
N/C=C/C(F)(N=O)NS  47 ± 3
N=CCC(F)(N=O)NS  50 ± 3
NC1CC(F)(N=O)[NH+]1[S-]  136 ± 3
N=CCC(F)(N=[SH+])N[O-]  138 ± 9